Calculated reactions (gas phase, electronic energies; relative to separate molecules; closed-shell steps only)

C(=[O:1])[C@:2]12C[C@@:3]1([OH:4])OCS2 → C(/[OH:1])=[C:2]1/C[C:3](=[O:4])OCS1 (rearrangement): broken C2–C3, O4–H5; formed O1–H5; Ea = 32 ± 3 kJ/mol

O=C[C@:1]12[CH2:2][C@@:3]1(O)[O:4][CH2:5][S:6]2 → O=C[C:1](=[CH2:2])[C:3](O)=[O:4].[CH2:5]=[S:6] (fragmentation): broken C1–S6, C2–C3, O4–C5; Ea = 157 ± 3 kJ/mol

O=C[C@]12C[C@@:1]1([OH:2])[O:3]CS2 → O=CC1(SC[OH:3])C[C:1]1=[O:2] (rearrangement): broken C1–O3, O2–H4; formed O3–H4; Ea = 208 ± 3 kJ/mol

OC[CH:1]=[NH:2].[N+](#[CH:3])[O-:4] → OC[CH:1]1[NH:2][CH:3]=N[O:4]1 ([3+2] cycloaddition): formed C1–O4, N2–C3; Ea = 52 ± 2 kJ/mol

N=CC[OH:1].[N+](#[CH:2])[O-:3] → N=CC[O:1]/[CH:2]=N\[OH:3] (addition): broken O1–H4; formed O1–C2, H4–O3; Ea = 128 ± 2 kJ/mol

O[CH2:2]C=[NH:1].[O-][N+:4]#[CH:3] → [O-][N+:4]([NH:1]/C=[CH:2]/O)=[CH2:3] (addition): broken C2–H5; formed N1–N4, H5–C3; Ea = 181 ± 2 kJ/mol

N=C[CH2:1]O.[N+](#[CH:2])[O-:3] → N=C[CH:1](O)/[CH:2]=N\[OH:3] (addition): broken C1–H4; formed C1–C2, H4–O3; Ea = 224 ± 2 kJ/mol

CC(C)c1cc(=[O:1])c2cccc[c:3]2[o:2]1 → CC(C)C(/C=C1/C2=CC=CC=[C:3]2[O:1]1)=[O:2] ([1,5] shift of a group): broken O2–C3; formed O1–C3; Ea = 556 ± 3 kJ/mol

CC(S(C)(=O)=[O:2])=[NH:1].[SH2:3] → CC(=S(C)(=O)[OH:2])[NH:1][SH:3] (addition): broken S3–H4; formed N1–S3, O2–H4; Ea = 199 ± 3 kJ/mol

O=c1c[c:1]([C:2](=O)[NH2:3])oc2ccccc12 → O=[C:2]=[NH:3].O=c1c[cH:1]oc2ccccc12 (loss of isocyanic acid): broken C1–C2, N3–H4; formed C1–H4; Ea = 354 ± 4 kJ/mol

CC(C)[C:1]#C[S:2][CH2:3][NH2:4] → CC(C)[CH:1]=C=[S:2].[CH2:3]=[NH:4] (fragmentation): broken S2–C3, N4–H5; formed C1–H5; Ea = 135 ± 2 kJ/mol

CC(C)C#[C:1]SC[NH2:2] → CC(C)/[C-]=[C:1]1\SC[NH2+:2]1 (ring closure (ring of 4)): formed C1–N2; Ea = 236 ± 2 kJ/mol

CC(C)[C:1]#[C:2]S[CH2:3][NH2:4] → CC(C)/[CH:1]=[CH:2]/S[CH:3]=[NH:4] (rearrangement): broken C3–H5, N4–H6; formed C1–H5, C2–H6; Ea = 278 ± 2 kJ/mol

CC(C)[C:1]#[C:2]SC[NH2:3] → CC(C)/[CH:1]=[C:2]1/SC[NH:3]1 (rearrangement): broken N3–H4; formed C1–H4, C2–N3; Ea = 379 ± 9 kJ/mol